Computed reactions, easiest found (gas phase, electronic energies; products apart; closed-shell steps only; from a machine-learned potential)

CC(C)(F)C(S)CS
- CC(C)=C(S)CS.F: Ea = 2.53 ± 0.02 eV, reaction energy 0.68 ± 0.03 eV  (loss of hydrogen fluoride)
- C=C(C)C(S)CS.F: Ea = 2.68 ± 0.02 eV, reaction energy 0.74 ± 0.02 eV  (loss of hydrogen fluoride)
- CC(C)(F)/C=C/S.S: Ea = 3.15 ± 0.03 eV, reaction energy 0.88 ± 0.02 eV  (loss of hydrogen sulfide)
- CC(C)(F)/C=C\S.S: Ea = 3.24 ± 0.03 eV, reaction energy 0.95 ± 0.02 eV  (loss of hydrogen sulfide)
- C=C(S)C(C)(C)F.S: Ea = 3.26 ± 0.02 eV, reaction energy 0.87 ± 0.02 eV  (loss of hydrogen sulfide)
- CC(C)F.S=CCS: Ea = 3.49 ± 0.02 eV, reaction energy 1.08 ± 0.02 eV
- CC(C)(F)C=S.CS: Ea = 3.60 ± 0.09 eV, reaction energy 1.06 ± 0.02 eV  (loss of methanethiol)
- C=S.CC(C)(F)CS: Ea = 3.71 ± 0.02 eV, reaction energy 1.16 ± 0.02 eV